Easiest reactions found, calculated (electronic energies, gas phase; reactants and products apart; machine-learned potential)

From CC1=C[C@H]2N[C@@H]12

| product | barrier (kJ/mol) | reaction energy (kJ/mol) |
|---|---|---|
| Cc1cc[nH]c1 | 135 ± 9 | -289 ± 2 |
| CC1C=CC1=N | 212 ± 9 | -131 ± 2 |
| C=C1C=CC1N | 218 ± 2 | -94 ± 2 |
| CC1=CC(=N)C1 | 220 ± 9 | -146 ± 2 |
| CC1=CC=C1N | 274 ± 9 | 16 ± 2 |
| C/C=C/C1C=N1 | 277 ± 9 | -54 ± 2 |
| C=C=CC1CN1 | 292 ± 9 | -25 ± 2 |

From Br/C=C\C1=CC1.CC(C)C(=O)S

| product | barrier (kJ/mol) | reaction energy (kJ/mol) |
|---|---|---|
| CC(C)[C@]1(S)O[C@H](Br)C=C2C[C@H]21 | 152 ± 4 | -76 ± 4 |

From C=NC(S)(CCS)COC

| product | barrier (kJ/mol) | reaction energy (kJ/mol) |
|---|---|---|
| COCC1(S)CCSCN1 | 154 ± 3 | -80 ± 3 |
| C=N/C(=C\OC)CCS.S | 226 ± 3 | 76 ± 3 |
| C=N/C(=C/OC)CCS.S | 226 ± 3 | 74 ± 3 |
| COCC1(S)CCSN1C | 324 ± 3 | -3 ± 3 |
| C=N.COCC(=S)CCS | 333 ± 3 | 80 ± 3 |
| C=NCC(S)(CCS)OC | 385 ± 4 | 1 ± 3 |
| C=NC(=S)CCS.COC | 414 ± 3 | 72 ± 3 |

From C=C[C@H]1C(=C)C(=S)[C@@H]1C

| product | barrier (kJ/mol) | reaction energy (kJ/mol) |
|---|---|---|
| C=C1C=CCS/C1=C/C | 147 ± 3 | -84 ± 3 |
| C=CC1C(=C)C(S)=C1C | 230 ± 3 | 15 ± 3 |
| C=CC(=S)C(=C)/C=C/C | 240 ± 3 | -19 ± 3 |
| C#CC(=S)C(C)/C=C/C | 242 ± 3 | 55 ± 3 |
| C=CC(C=C)C(C)=C=S | 252 ± 3 | 26 ± 3 |
| C[C@H]1C(=S)[C@]23CC[C@H]2[C@H]13 | 276 ± 9 | 49 ± 3 |
| CC1=C2SC=C[C@@H]1[C@H]2C | 303 ± 3 | 105 ± 3 |

From Cc1c[nH]c(S)c1

| product | barrier (kJ/mol) | reaction energy (kJ/mol) |
|---|---|---|
| CC1=CN[C@H]2S[C@@H]12 | 189 ± 2 | 74 ± 2 |
| CC1=CC(S)=NC1 | 204 ± 2 | 40 ± 2 |
| CC1=CC(S)N=C1 | 212 ± 2 | 67 ± 2 |
| CC1=CC(=S)NC1 | 310 ± 2 | -4 ± 2 |

From C=CON(C)S.O=C(O)OCBr

| product | barrier (kJ/mol) | reaction energy (kJ/mol) |
|---|---|---|
| CC(OC(=O)OCBr)ON(C)S | 116 ± 4 | -94 ± 4 |
| CN(S)OC(COCBr)C(=O)O | 265 ± 4 | -48 ± 4 |